Lowest calculated barriers found (gas phase, no zero-point energy; products apart; closed-shell steps only; from a machine-learned potential)

CCN(C)C(N)OC

| product | barrier (eV) | reaction energy (eV) | kind |
|---|---|---|---|
| CCN(C)C=N.CO | 1.71 ± 0.02 | 0.35 ± 0.02 | loss of methanol |
| C=C.CNC(N)OC | 3.03 ± 0.02 | 0.93 ± 0.02 | loss of ethylene |
| CC/N=C/N.COC | 3.95 ± 0.02 | 0.54 ± 0.02 |  |
| C.CCN(C)C(N)=O | 4.21 ± 0.03 | -1.15 ± 0.02 | loss of methane |

CN(CN)C(=N)CO

| product | barrier (eV) | reaction energy (eV) | kind |
|---|---|---|---|
| C/N=C(/N)CO.C=N | 1.58 ± 0.02 | 0.92 ± 0.02 |  |
| C=N.CNC(=N)CO | 2.96 ± 0.02 | 0.80 ± 0.02 |  |
| C=NCN.N=CCO | 4.06 ± 0.03 | 1.18 ± 0.02 |  |
| C=O.CN(C=N)CN | 4.09 ± 0.02 | 0.86 ± 0.02 | loss of formaldehyde |

CCC/C(C)=C(/F)CC

| product | barrier (eV) | reaction energy (eV) | kind |
|---|---|---|---|
| C=C.C=C(C)C(F)CC | 2.66 ± 0.03 | 1.18 ± 0.03 | loss of ethylene |

C=C(C)[C@H](C)[C@@H](S)CC

| product | barrier (eV) | reaction energy (eV) | kind |
|---|---|---|---|
| CC[C@@H]1SC[C@H](C)[C@@H]1C | 2.70 ± 0.09 | -0.80 ± 0.03 |  |
| C=C(C)/C(C)=C\CC.S | 2.94 ± 0.03 | 0.78 ± 0.03 | loss of hydrogen sulfide |
| C=C(C)CC.CCC=S | 3.28 ± 0.03 | 0.92 ± 0.03 |  |
| C[C@@H]1[C@@H](S)CCC1(C)C | 3.85 ± 0.03 | -0.74 ± 0.03 |  |
| C[C@@H]1C(S)[C@@H](C)C1(C)C | 4.31 ± 0.03 | -0.06 ± 0.03 |  |

N[C@H]1C(=S)C[C@@H]2C[C@@H]21

| product | barrier (eV) | reaction energy (eV) | kind |
|---|---|---|---|
| [NH2+]=C1[C@@H]([S-])C[C@@H]2C[C@H]12 | 1.36 ± 0.03 | 0.50 ± 0.02 | [1,2] hydrogen shift |
| N[C@H]1C(S)=C[C@@H]2C[C@H]12 | 2.76 ± 0.02 | 0.05 ± 0.02 | [1,3] hydrogen shift |
| [NH3+][C@H]1C(=S)C[C@@H]2C[C-]21 | 3.23 ± 0.03 | 3.05 ± 0.03 | [1,3] hydrogen shift |
| C=C(S)C(N)C1C=C1 | 3.23 ± 0.03 | 2.10 ± 0.02 |  |
| C[C@H]1C=CC(=S)[C@@H]1N | 3.54 ± 0.03 | -0.59 ± 0.02 |  |

NC1CC(=O)CC1=O

| product | barrier (eV) | reaction energy (eV) | kind |
|---|---|---|---|
| C=C(O)CC(=O)C=N | 2.07 ± 0.02 | 0.92 ± 0.02 |  |
| NC1C=C(O)CC1=O | 3.20 ± 0.03 | 0.36 ± 0.02 | [1,3] hydrogen shift |
| O=C1C[C@]2(O)C[C@H]1N2 | 3.20 ± 0.02 | 1.00 ± 0.03 |  |

NC1=C(N)NC1

| product | barrier (eV) | reaction energy (eV) | kind |
|---|---|---|---|
| C=C(N)C(=N)N | 1.15 ± 0.02 | -1.31 ± 0.02 | ring opening |
| NC1=[NH+][CH-]C1N | 2.71 ± 0.02 | 1.66 ± 0.02 | [1,2] hydrogen shift |
| [NH-]C1=C(N)C[NH2+]1 | 2.78 ± 0.02 | 1.28 ± 0.02 | [1,3] hydrogen shift |
| N=C=C(N)CN | 2.99 ± 0.02 | -0.02 ± 0.02 |  |
| N[C@H]1N2C[C@@]12N | 3.07 ± 0.02 | 0.61 ± 0.02 |  |

C[C@]12[C@@H]([C@@H]1N)[C@@H]2C#CC#N

| product | barrier (eV) | reaction energy (eV) | kind |
|---|---|---|---|
| CC(/C=C/N)=C\C#CC#N | 1.48 ± 0.03 | -1.54 ± 0.03 |  |
| CC(/C=C/C#CC#N)=C\N | 1.61 ± 0.03 | -1.50 ± 0.03 |  |
| C[C@H]1[C@@H](C#CC#N)[C@@H]1C=N | 1.79 ± 0.03 | -0.98 ± 0.03 |  |
| CC1=C(C#CC#N)CC1N | 2.92 ± 0.03 | -0.93 ± 0.03 |  |